Computed reactions, easiest found (gas phase, electronic energies; reactants and products apart; closed-shell steps only; from a machine-learned potential, ±0.6 kcal/mol)

# N=C(F)/C(F)=C\P

| product | barrier (kcal/mol) | reaction energy (kcal/mol) |
|---|---|---|
| N/C(F)=C(/F)C=P | 23.6 | 6.3 |
| F.N#C/C(F)=C\P | 55.8 | 6.1 |

* * *

# C=C(CC(S)/C=N/C)C1CC1

| product | barrier (kcal/mol) | reaction energy (kcal/mol) |
|---|---|---|
| C/N=C/C=S.C=C(C)C1CC1 | 80.8 | 20.2 |

* * *

# C=NOC(=C)N.CNCNC=O

| product | barrier (kcal/mol) | reaction energy (kcal/mol) |
|---|---|---|
| C=NOC(C)(N)N(C)CNC=O | 36.0 | -24.1 |

* * *

# NC1CC(F)=NCN1P

| product | barrier (kcal/mol) | reaction energy (kcal/mol) |
|---|---|---|
| N[C@@H]1C[C@]2(F)NCN1P2 | 59.8 | 8.2 |
| C=NC(N)(F)C/C=N/P | 60.6 | 15.1 |
| NC1C=C(F)[N-]C[NH+]1P | 63.3 | 38.8 |
| C=NC(F)C/C(N)=N/P | 80.8 | 6.2 |

* * *

# COC1C(C)=C1S

| product | barrier (kcal/mol) | reaction energy (kcal/mol) |
|---|---|---|
| CC1=CC1=S.CO | 36.1 | 8.0 |
| C=O.CC1C=C1S | 47.8 | 17.7 |
| C=O.CC1=CC1S | 48.7 | 16.3 |
| COCC(C)=C=S | 50.2 | -22.5 |
| COC1(S)C=C1C | 55.1 | 1.8 |
| C=C1C=C1S.CO | 66.0 | 26.3 |

* * *

# C=N/C=C1/CO1.O=c1[nH]sc(=O)o1

| product | barrier (kcal/mol) | reaction energy (kcal/mol) |
|---|---|---|
| C=N/C=C1/CO1.O=c1oc(O)ns1 | 37.8 | 3.6 |
| O=C1O[C@@]2(CN=C[C@]3(CO3)O2)NS1 | 37.9 | -29.1 |
| O=C1NSC(O)(CN=C=C2CO2)O1 | 55.7 | 12.0 |